Isomers, calculated energies in kJ/mol (gas phase, no zero-point energy; best shapes found; ±2 kJ/mol)

| isomer | energy |
|---|---|
| CBN/C=N/CB(O)O | 0 |
| CBN[C]NCB(O)O | 108 |
| C[BH2-][NH+]=C=NCB(O)O | 197 |

| isomer | energy |
|---|---|
| CCC(=O)C(Br)OC | 0 |
| COC(C)C(=O)CBr | 22 |
| C/C=C(\O)C(Br)OC | 35 |
| CC/C(O)=C(/Br)OC | 48 |

| isomer | energy |
|---|---|
| C/C(F)=C(\O)C[S-] | 0 |
| CS/C([O-])=C(/C)F | 38 |
| CO/C([S-])=C(\C)F | 60 |

| isomer | energy |
|---|---|
| NCc1nnco1 | 0 |
| CNc1nnco1 | 1 |
| C1N=NC2(CN2)O1 | 161 |
| C1=[NH+][N-]C2(CN2)O1 | 253 |
| OC/N=N\C1=NC1 | 299 |